Isomers, calculated energies in kcal/mol (gas phase, no zero-point energy; best shapes found)

isomer,energy
CC[C@H](C)/N=C/[C@H](O)C#N,0.0
CCC(C)NCC(=O)C#N,1.1 ± 0.7
CCC(C)N/C=C(/O)C#N,1.2 ± 0.7
CCC(C)N/C=C(/[O-])C#[NH+],47.4 ± 0.8

---

isomer,energy
CC(C)C(F)=C=CCl,0.0
CC(C)C#CC(F)Cl,0.1 ± 0.6
CCCC#CC(F)Cl,0.8 ± 0.6
CC(C)C(Cl)=C=CF,1.1 ± 0.6
CC(C)C1=C(Cl)C1F,10.0 ± 0.6
CC(C)C1=C(F)C1Cl,16.0 ± 0.6

---

isomer,energy
O=C1CCO/C(=N\O)SC1,0.0
O/N=C1/OCCC(O)=CS1,9.6 ± 0.7
O=C1CCO/C(=[NH+]\[O-])SC1,13.3 ± 0.7
CSC1(N=O)OCCC1=O,18.0 ± 0.7
O=N[C@]12OCC[C@@]1(O)CS2,20.0 ± 0.7
[O-][N+]1=C2OCCC1(O)CS2,41.5 ± 0.7
O=NC1=[O+]CCC1(O)C[S-],47.8 ± 2.1

---

isomer,energy
C=C/C(=C/CC)C(=C)Br,0.0
C=C(Br)C1=CCC1CC,5.1 ± 0.6
CCC1C=C/C1=C(\C)Br,5.8 ± 0.6
C/C=C\CC=C=C(C)Br,14.2 ± 0.6

---

isomer,energy
C/C(O)=C1\C=CC=[S+]1,0.0
CC(=O)c1ccc[sH+]1,34.2 ± 0.6
C=C([OH2+])c1cccs1,42.8 ± 0.6

---

isomer,energy
C=C1CCCC1=O,0.0
CC1=COC=CC1,13.3 ± 0.3
C=C1CC=CC1O,16.2 ± 0.3
C=C1CC[C@H]2O[C@@H]12,25.0 ± 0.3